Isomers, calculated energies in kcal/mol (gas phase, no zero-point energy; best shapes found; machine-learned potential)

C1=NCSO1  0.0
OC1N=CS1  1.5 ± 0.4
O=CN1CS1  9.0 ± 0.3
C=[S+]/N=C\[O-]  13.2 ± 0.4
[O-]/C=S1#[N+]C/1  53.1 ± 0.4

C=NC1=CC(C)=CC1C(O)=S  0.0
CC1=CCN2/C(=C\C(O)=S)C12  19.1 ± 0.8
CC1=CC2=NC[C@H]1[C@H]2C(O)=S  60.5 ± 0.8
C[C@H]1C=C2N=C[C@H]1[C@H]2C(O)=S  61.5 ± 0.8
CC1=CC2=[N+]=C[C@H]1[C@H]2[C@@H](O)[S-]  81.0 ± 2.2